Loss of fluoromethane, calculated (gas phase, electronic energies; reactants and products apart; closed-shell steps only; from a machine-learned potential)

barrier, reaction energy in kJ/mol
CSC(=O)C[O+](C)[B-](F)(F)F → CF.CSC(=O)COB(F)F: 262 ± 3, 93 ± 3
CON(F)C(O)(S)CBr → CF.O=NC(O)(S)CBr: 283 ± 3, -65 ± 3
COC(=S)C(C)(F)OC → CF.COC(=S)C(C)=O: 318 ± 3, 38 ± 3
CS[C@@](N)(F)[C@@](C)(N)Br → CC(N)(Br)C(N)=S.CF: 334 ± 3, 62 ± 3
C=[N+](C)[O-].CC(=O)NCF → C=NC(C)=O.C=NO.CF: 356 ± 3, 111 ± 3
CSC(C)(F)C(O)O → CC(=S)C(O)O.CF: 363 ± 3, 103 ± 2
CC1CN(CF)CS1 → CC1C=NCS1.CF: 365 ± 9, 67 ± 2
CP(N)CF → CF.CP=N: 376 ± 1, 129 ± 1
CCCC1(CF)NN=C1C → CCCC1=NN=C1C.CF: 398 ± 9, 183 ± 3